Calculated reactions and barriers (electronic energies, gas phase; products apart; ±0.4 kcal/mol)

C[C:2](CN[BH2:1])=[CH2:3]>>C[CH:2]1CN[BH:1][CH2:3]1
broken B1–H4; formed B1–C3, C2–H4
activation energy 46.0 kcal/mol, ΔE -22.8 kcal/mol

C=C(C)[CH2:2]N[BH2:1]>>C=C(C)/[CH:2]=[NH+]\[BH3-:1]
broken C2–H3; formed B1–H3
activation energy 55.8 kcal/mol, ΔE 29.6 kcal/mol

C=C(CN[BH2:1])[CH3:2]>>C=C1CN[BH:1][CH2:2]1.[H:3][H:4]
broken B1–H3, C2–H4; formed B1–C2, H3–H4
activation energy 60.0 kcal/mol, ΔE 13.2 kcal/mol

CC([CH2:3][NH:2][BH2:1])=[CH2:4]>>CC(=[CH2:3])[CH3:4].[BH:1]=[NH:2]
broken B1–H5, N2–C3; formed C4–H5
activation energy 60.6 kcal/mol, ΔE 17.5 kcal/mol

C=C(C[NH:2][BH2:1])[CH3:3]>>C=C1C[NH2+:2][BH2-:1][CH2:3]1
broken C3–H4; formed B1–C3, N2–H4
activation energy 69.3 kcal/mol, ΔE 12.9 kcal/mol